Isomers, calculated energies in kJ/mol (gas phase, no zero-point energy; best shapes found; from a machine-learned potential, ±3 kJ/mol)

CC(C)C=C=C(Cl)COC=O  0
CC(C)C(Cl)=C=C1COCO1  63
CC(C)C#CC1(Cl)COCO1  68
CC(C)=C=C=C(Cl)COCO  123
CC(C)C1=C(Cl)C12COCO2  124